Calculated start, saddle point and product (gas phase, electronic energies; from a machine-learned potential, ±0.6 kcal/mol)

CCO/C=N/C#N → C=C.N#CNC=O (loss of ethylene)

Reactant (Å):
C 0.279 0.755 1.610
C 1.188 0.060 0.625
O 0.598 -1.178 0.157
C -0.301 -1.094 -0.794
N -0.664 0.018 -1.317
C -1.585 -0.050 -2.291
N -2.378 -0.018 -3.139
H 0.783 1.639 1.999
H 0.044 0.098 2.444
H -0.644 1.070 1.128
H 2.116 -0.258 1.088
H 1.402 0.686 -0.237
H -0.686 -2.068 -1.080

Transition state (Å), 49.8 kcal/mol above it:
C 0.219 0.760 1.318
C 1.384 0.032 1.068
O 1.252 -0.894 -0.733
C 0.092 -0.921 -1.187
N -0.690 0.161 -1.107
C -1.976 0.025 -1.472
N -3.096 -0.025 -1.776
H 0.314 1.839 1.335
H -0.496 0.337 2.012
H -0.341 0.623 0.168
H 1.526 -0.957 1.474
H 2.273 0.523 0.709
H -0.311 -1.845 -1.617

Product (Å), at 9.9 kcal/mol:
C 0.166 1.279 1.823
C 1.280 0.611 1.522
O 1.414 -1.538 -1.327
C 0.266 -1.406 -1.653
N -0.589 -0.514 -1.022
C -1.867 -0.366 -1.397
N -2.969 -0.257 -1.741
H 0.044 2.320 1.558
H -0.650 0.807 2.354
H -0.225 0.030 -0.246
H 1.407 -0.429 1.789
H 2.097 1.084 0.997
H -0.223 -1.960 -2.464

Bond lengths, start to saddle to product (Å; atoms in order): C1–H10 1.09, 1.29, 2.45; C2–O3 1.45, 2.03, 3.57; N5–H10 2.66, 1.40, 1.01


C=C(C)C1=CNOC1N → C=C(C)[C@@]1(C=N)O[C@@H]1N ([1,3] shift of a group)

Reactant (Å):
C 0.029 -1.854 -1.138
C 0.717 -0.939 -0.439
C 2.139 -1.178 -0.018
C 0.126 0.335 -0.055
C 0.700 1.307 0.667
N -0.062 2.480 0.726
O -1.251 2.201 -0.029
C -1.262 0.800 -0.404
N -2.268 0.014 0.247
H -1.005 -1.701 -1.407
H 0.494 -2.787 -1.425
H 2.796 -0.396 -0.402
H 2.493 -2.138 -0.386
H 2.227 -1.174 1.069
H 1.668 1.313 1.144
H -0.363 2.699 1.673
H -1.471 0.795 -1.474
H -3.188 0.400 0.091
H -2.098 -0.042 1.242

Transition state (Å), 38.8 kcal/mol above it:
C 0.056 -1.741 -1.284
C 0.681 -0.838 -0.496
C 2.107 -1.069 -0.069
C 0.028 0.365 -0.056
C 0.642 1.298 0.803
N 0.217 2.526 0.897
O -1.581 2.061 -0.325
C -1.402 0.710 -0.389
N -2.316 -0.113 0.375
H -0.965 -1.607 -1.607
H 0.572 -2.632 -1.612
H 2.747 -0.237 -0.363
H 2.494 -1.977 -0.523
H 2.183 -1.177 1.014
H 1.426 0.924 1.461
H 0.500 2.949 1.784
H -1.538 0.465 -1.455
H -3.264 0.176 0.164
H -2.170 0.054 1.362

Product (Å), at -12.3 kcal/mol:
C 0.661 -0.637 -2.232
C 0.755 -0.559 -0.905
C 1.714 -1.386 -0.099
C -0.163 0.335 -0.134
C 0.499 1.295 0.803
N -0.152 2.201 1.414
O -1.280 0.864 -0.857
C -1.538 -0.132 0.148
N -2.231 0.198 1.320
H -0.060 -0.040 -2.769
H 1.299 -1.306 -2.792
H 2.450 -0.769 0.419
H 2.252 -2.080 -0.740
H 1.183 -1.956 0.665
H 1.576 1.169 0.918
H 0.472 2.760 1.989
H -1.814 -1.091 -0.275
H -3.229 0.139 1.180
H -1.979 1.131 1.629

Changing bonds at start, saddle and product (Å; atoms numbered as listed): N6–O7 1.44, 2.22, 2.87; C4–O7 2.32, 2.35, 1.43


CCC[C@H](S)[C@H](C)F → C=CC(S)CCC.F (loss of hydrogen fluoride)

Reactant (Å):
C -2.980 0.372 -0.653
C -1.563 -0.180 -0.601
C -0.790 0.383 0.586
C 0.582 -0.253 0.817
S 1.363 0.427 2.312
C 1.484 -0.172 -0.408
C 2.840 -0.809 -0.262
F 1.654 1.176 -0.737
H -3.520 0.004 -1.524
H -3.543 0.092 0.237
H -2.965 1.461 -0.705
H -1.050 0.071 -1.531
H -1.592 -1.271 -0.541
H -0.658 1.459 0.454
H -1.374 0.249 1.497
H 0.453 -1.314 1.047
H 1.485 1.674 1.840
H 0.953 -0.621 -1.249
H 2.726 -1.864 -0.008
H 3.410 -0.323 0.525
H 3.385 -0.737 -1.201

Transition state (Å), 59.5 kcal/mol above it:
C -2.890 0.536 -0.786
C -1.530 -0.143 -0.702
C -0.793 0.250 0.573
C 0.476 -0.554 0.848
S 1.229 -0.100 2.433
C 1.446 -0.564 -0.284
C 2.825 -0.780 -0.187
F 1.734 1.421 -0.390
H -3.407 0.277 -1.708
H -3.523 0.242 0.051
H -2.779 1.620 -0.755
H -0.941 0.138 -1.577
H -1.659 -1.230 -0.738
H -0.517 1.303 0.531
H -1.455 0.114 1.430
H 0.207 -1.613 0.969
H 1.569 1.130 2.023
H 1.006 -0.559 -1.270
H 3.242 -1.022 0.780
H 2.715 0.483 -0.274
H 3.340 -1.125 -1.072

Product (Å), at 12.2 kcal/mol:
C -2.787 0.585 -0.819
C -1.519 -0.252 -0.708
C -0.723 0.111 0.541
C 0.458 -0.821 0.836
S 1.202 -0.440 2.449
C 1.441 -0.887 -0.302
C 2.767 -0.745 -0.234
F 1.965 2.211 -0.110
H -3.348 0.341 -1.719
H -3.437 0.418 0.040
H -2.545 1.648 -0.850
H -0.912 -0.099 -1.602
H -1.779 -1.314 -0.681
H -0.353 1.137 0.458
H -1.386 0.086 1.407
H 0.058 -1.830 0.977
H 1.449 0.850 2.188
H 0.995 -1.090 -1.269
H 3.268 -0.571 0.709
H 2.113 1.313 -0.291
H 3.372 -0.831 -1.126

Changing bonds at start, saddle and product (Å; atoms numbered as listed): C6–F8 1.40, 2.01, 3.15; C7–H20 1.09, 1.27, 2.16; F8–H20 2.63, 1.36, 0.93